Computed activation energies (gas phase, electronic energies; relative to separate molecules; closed-shell steps only; machine-learned potential)

# C/C(=C\N)C(C)(O)Cl

| product | barrier (kcal/mol) |
|---|---|
| CC(=O)/C(C)=C/N.Cl | 14.8 ± 0.6 |
| C/C(O)=C(/C)C(N)Cl | 18.3 ± 0.6 |
| CC(=O)[C@H](C)[C@H](N)Cl | 56.9 ± 0.6 |
| C=C(Cl)/C(C)=C/N.O | 76.5 ± 0.6 |

# CC1(N2OC(=O)O2)NO1.O/C=C\C(O)Cl

| product | barrier (kcal/mol) |
|---|---|
| C[C@]1(N2OC(O)([C@@H](C=O)[C@@H](O)Cl)O2)NO1 | 33.3 ± 1.1 |
| C[C@]1(N2OC(=O)O2)ON1[C@H](O)C[C@H](O)Cl | 58.4 ± 1.1 |

# C/C(S)=C(\C)Cl.N=CC12CB1C2

| product | barrier (kcal/mol) |
|---|---|
| C=C(Cl)[C@](C)(S)[C@H](N)C12CB1C2 | 40.8 ± 0.8 |
| C=C(S)[C@](C)(Cl)[C@@H](N)C12CB1C2 | 41.5 ± 0.8 |

# CC1=CC[C@H]([C@@H](C)F)[C@@H]1O

| product | barrier (kcal/mol) |
|---|---|
| C[C@@H](F)[C@H]1CC[C@@]2(C)O[C@@H]12 | 70.1 ± 0.7 |
| C[C@@H](F)[C@H]1C[C@@H]2[C@@H](C)[C@]12O | 82.1 ± 2.1 |
| C/C=C/C[C@@H](C=O)[C@@H](C)F | 88.6 ± 0.7 |
| C/C(C=O)=C/CCC(C)F | 89.9 ± 0.7 |

# CC#CNC#N.N#C[C@H]1[C@H]2NN12

| product | barrier (kcal/mol) |
|---|---|
| CC(=C=NC#N)C(=N)[C@H]1[C@H]2NN12 | 24.6 ± 0.8 |
| C=C=C(NC#N)C(=N)[C@H]1[C@H]2NN12 | 31.4 ± 0.8 |

# CC(=S)O[SiH]1CN1

| product | barrier (kcal/mol) |
|---|---|
| CC=S.O=[Si]1CN1 | 60.4 ± 0.5 |
| CC([S-])O[Si]1=[NH+]C1 | 64.5 ± 2.1 |
| CC(=O)S[SiH2]C=N | 68.2 ± 0.5 |

# C=C(N)C(=C)NC#CS

| product | barrier (kcal/mol) |
|---|---|
| C=C(N)C(=C)[NH+]=C=C[S-] | 43.8 ± 0.6 |
| C=C1N[C]C(S)NC1=C | 53.9 ± 2.1 |
| C=C(N)C1=NC=C(S)C1 | 71.1 ± 0.7 |

# C1=CSNC1.CC(O)ONO

| product | barrier (kcal/mol) |
|---|---|
| C[C@H](O)ON(O)[C@H]1CCNS1 | 47.4 ± 0.8 |

# C=C(CCS)CNC

| product | barrier (kcal/mol) |
|---|---|
| C=C(C)CNC.C=S | 38.4 ± 0.6 |
| C=C(C)CCS.C=N | 55.5 ± 0.6 |
| CN[C@H]1C[C@H]1CCS | 71.7 ± 0.6 |
| CN1CC1(C)CCS | 74.7 ± 0.6 |
| CNCC1CCSC1 | 81.9 ± 0.6 |

# C=N/C(=C\BCC)C(Cl)=C=N

| product | barrier (kcal/mol) |
|---|---|
| CC/B=C/C(=N\C)C(Cl)=C=N | 12.3 ± 0.8 |
| CCB1CN=C(C(Cl)=C=N)C1 | 25.9 ± 0.8 |
| CCBC1CN=C1C(Cl)=C=N | 27.6 ± 0.8 |
| C=N/C(CBCC)=C(\Cl)C#N | 41.6 ± 0.8 |
| CC1BCC(C(Cl)=C=N)=NC1 | 59.4 ± 0.8 |
| N=C=C(Cl)C1=NCCCBC1 | 69.2 ± 0.8 |

# COC(C)(C#CO)N=N

| product | barrier (kcal/mol) |
|---|---|
| C/C(C#CO)=N/N.C=O | 41.8 ± 0.6 |
| COC(C)=C=C=O.N=N | 41.9 ± 0.7 |
| COC(C)(C#C[O-])[NH+]=N | 43.6 ± 0.7 |
| C=O.CC(=C=CO)N=N | 44.4 ± 0.6 |
| C/C(C#CO)=N\N.C=O | 45.0 ± 0.6 |
| CC(=C=C=O)N=N.CO | 46.7 ± 0.7 |
| COC(C)(C=C=O)N=N | 64.0 ± 0.6 |

# CC=C=CC1(C)CCS1

| product | barrier (kcal/mol) |
|---|---|
| C/C=C/C=C(/C)CC=S | 42.8 ± 2.1 |
| C/C=C\C=C(\C)CC=S | 43.3 ± 2.1 |
| C#CCC.C=C1CCS1 | 64.6 ± 0.6 |
| C[C@H]1C=C[C@]2(C)SC[C@H]12 | 106.1 ± 0.6 |